Computed reactions and their energies (electronic energies, gas phase; products apart; closed-shell steps only; ±0.6 kcal/mol)

C[C@@](N)(CCl)[C@@:1]1(C)[CH2:2][O:3]1>>C[C@@](N)(CCl)[C@H:1](C)[CH:2]=[O:3]
broken C1–O3, C2–H4; formed C1–H4
energy change -18.3 kcal/mol

C[C@]1([C@:1](C)([NH2:2])[CH2:3]Cl)CO1>>CC1([C:1](C)=[NH:2])CO1.Cl[CH3:3]
broken C1–C3, N2–H4; formed C3–H4
energy change +19.7 kcal/mol